Isomers, calculated energies in kcal/mol (electronic energies, gas phase; best shapes found; ±0.7 kcal/mol)

isomer,energy
C#C[C@@H]1C[C@H](O)C[Si]1(C)C,0
C#CC(C)[Si](C)(C)CC=O,3
C#CC(C)[Si](C)(C)/C=C/O,10
CC1=C=CC(CO)[Si]1(C)C,34
CC=C=CC(O)C=[Si](C)C,42